Isomers by computed energy, kcal/mol (electronic energies, gas phase; best shapes found; machine-learned potential, ±0.5 kcal/mol)

C#CC1=C(S)CSCP1CC < C#CC1C(=S)CSCP1CC < C#C/C=C(\S)CSC/P=C\C < C#CC(C(=C)S)P(C=S)CC
0, 2, 25, 26

CC1=C(C)C1F < CC1=C(F)C1C < C/C=C(/C)[C]F
0, 15, 30

CN=C1CCCC1 < C=CCC(=C)NC < C=[NH+][C-]1CCCC1 < CN[C@]12CC[C@H]1C2
0, 19, 34, 36

CC#C/C=C\CCl < CC=C=C/C=C/Cl ≈ C=CC=C=C(C)Cl
0, 2, 2

C=C/C(C)=C\C(=C)OC < CO/C(C)=C1\CC=C1C < C=CC(C)=C=C(C)OC < CC#C/C(C)=C\COC < C/C=C1\C\C1=C(\C)OC
0, 9, 13, 16, 26

CN(C=S)/C=C(\C#N)CS < CN(C=S)CC1(C#N)CS1 < CN(C=S)/C=C1/CSC1=N < C/N=C/C(=C=NC=S)CS < CN(C=S)/C=C1\[C]NSC1
0, 1, 9, 34, 39